Retro-[4+2] cycloaddition, calculated (gas phase, electronic energies; products apart; closed-shell steps only; ±0.6 kcal/mol)

(barrier, reaction energy; kcal/mol)
CC1=C=CPNC1 | C#CC(=C)C.N=P | 32.9 | +28.6
CC(N)=C=CC1=CPN=CO1 | C#N.CC(N)=C=CC(=O)C=P | 34.0 | +23.5
CC1CCC(C)(C)N=C1CO | C/C=C(/CO)N=C(C)C.C=C | 80.3 | +47.3
NCNC1=C=CCCC1 | C#CC(=C)NCN.C=C | 53.7 | +27.7
CC1=C=CPNC1 | C=N.CC#CC=P | 38.7 | +28.0
CC1=NC2(CO2)OCS1 | C=O.CC(=S)/N=C1/CO1 | 42.6 | +39.1